Calculated reactions, lowest barriers found (gas phase, electronic energies; products in contact; closed-shell steps only)

**O=C1CC(=O)[C@H]2CC[C@H]2C1**

| product | barrier (kJ/mol) | reaction energy (kJ/mol) |
|---|---|---|
| C=C(O)CC(=O)C1C=CC1 | 275 ± 2 | 139 ± 2 |
| O=C1/C=C/CC/C=C(\O)C1 | 280 ± 2 | 145 ± 2 |
| O=C1CC(O)=C[C@@H]2CC[C@H]12 | 287 ± 2 | 34 ± 2 |
| O=C1C/C=C/C/C=C(\O)C1 | 301 ± 2 | 194 ± 2 |
| O=C=CC(=O)CC1CCC1 | 355 ± 2 | 79 ± 2 |

**CC1(C)C(=N)N=CC1=O**

| product | barrier (kJ/mol) | reaction energy (kJ/mol) |
|---|---|---|
| CC(C)(C#N)C(=O)C=N | 279 ± 3 | 33 ± 3 |
| CC1(C)C(=N)N=C=C1O | 343 ± 3 | 298 ± 9 |

**C/C(N)=C(\C)CCN**

| product | barrier (kJ/mol) | reaction energy (kJ/mol) |
|---|---|---|
| C[C@H]1CCN[C@@]1(C)N | 284 ± 3 | -41 ± 2 |
| CC(=N)C(C)CCN | 286 ± 2 | -5 ± 2 |

**COCOC1=CC(=[N+](C)C)C(=O)C=C1**

| product | barrier (kJ/mol) | reaction energy (kJ/mol) |
|---|---|---|
| C=O.C=O.C[N+](C)=C1C=CC=CC1=O | 242 ± 4 | 93 ± 4 |